Loss of chloromethane, calculated reaction energy and barrier (gas phase, no zero-point energy; products apart; closed-shell steps only; machine-learned potential)

(reaction energy, barrier; kJ/mol)
C/C(=C/O)C(S)(CCl)NC=N → C/C(C=O)=C(\S)NC=N.CCl: 18 ± 3, 269 ± 3
COC(Cl)C=C=CO → CCl.O=CC=C=CO: 19 ± 2, 298 ± 2
CCN(CC(N)(O)CCl)OC → CCN(CC(N)=O)OC.CCl: 14 ± 3, 300 ± 4
ClCCC(Br)c1ccc(Cl)cc1 → C=C(Br)c1ccc(Cl)cc1.CCl: 107 ± 4, 396 ± 9
CC(Br)CCl → C=CBr.CCl: 125 ± 1, 457 ± 8